Calculated reactions, lowest barriers found (gas phase, electronic energies; products apart; from a machine-learned potential, ±0.6 kcal/mol)

C=C(C)C(=S)C(C)(C)Cl

| product | barrier (kcal/mol) | reaction energy (kcal/mol) | kind |
|---|---|---|---|
| CC1=C(C(C)(C)Cl)SC1 | 26.9 | -3.1 | ring closure (ring of 4) |
| C/C(CCl)=C1\SC1(C)C | 43.1 | 0.3 |  |
| C=C(C)C(=S)C(=C)C.Cl | 50.0 | 13.2 | loss of hydrogen chloride |
| CC(C)(Cl)[C@@]12C[C@]1(C)S2 | 53.0 | 16.1 |  |
| C=C(C)Cl.CC(C)=C=S | 65.7 | 24.7 |  |
| C=C(C)C=S.C=C(C)Cl | 76.1 | 20.1 |  |